[1,3] hydrogen shift: 10 computed examples (gas phase, electronic energies; closed-shell steps only; from a machine-learned potential, ±0.6 kcal/mol)

barrier in kcal/mol
- CC1CC(=N)OCO1 → CC1C=C(N)OCO1: 66.6
- COC(=S)[C@@H]1C[C@@H]1F → CO/C(S)=C1\CC1F: 68.5
- CC(C)C1CCCC1=S → CC(C)C1CCC=C1S: 62.4
- C=CC(F)[Se]C → C/C=C(/F)[Se]C: 80.8
- CNCC(C)(N)C(O)=S → CNCC(C)(N)C(=O)S: 35.8
- CC(CCl)C/C=C(\O)CF → CC(CCl)CCC(=O)CF: 66.2
- C[C@@H]1[C@@H](C=O)N1C → CC1/C(=C\O)N1C: 72.5
- C/C=C(/C)C(=S)CC=O → C/C=C(/C)C(=S)/C=C/O: 65.2
- C=CC([Se]C)C(C)=O → C=C/C([Se]C)=C(\C)O: 68.2
- NCC(O)CC(=O)O → NCC(O)C=C(O)O: 79.4